Computed reactions and their energies (electronic energies, gas phase; products apart; ±2 kJ/mol)

reactant: C=CON(C)OC
product: C=NOC.CC=O
reaction energy: -117 kJ/mol

reactant: C=CON(C)OC
product: C=CON=C.CO
reaction energy: -65 kJ/mol

reactant: C=CON(C)OC
product: C=COC.CN=O
reaction energy: -24 kJ/mol


reactant: [O-]/[O+]=C\c1ccc(Cl)cc1
product: ClC1=CC2OOC=C2C=C1
reaction energy: 5 kJ/mol


reactant: CCC1CCN1N
product: CCCCCN=N
reaction energy: -41 kJ/mol